Easiest reactions found, calculated (gas phase, electronic energies; reactants and products apart; closed-shell steps only; from a machine-learned potential)

reaction, barrier, reaction energy (kcal/mol)
C=CC(CCN)NC -> C[C@H]1[C@H](CCN)N1C | 76.0 ± 0.6 | 7.1 ± 0.6
C=CC(CCN)NC -> C=CC(=C)NC.CN | 86.1 ± 2.1 | 14.8 ± 0.6
NCOO.O=[O+][O-] -> OOO.[NH2+]=CO[O-] | 16.6 ± 2.1 | -22.8 ± 0.6
NCOO.O=[O+][O-] -> OOCNOOO | 25.3 ± 0.5 | -11.5 ± 0.5
[BH3-]O/C(C)=[O+]\CSC -> BOC(=C)OCSC.[H][H] | 36.1 ± 0.6 | 17.0 ± 0.6
[BH3-]O/C(C)=[O+]\CSC -> BOC(C)OCSC | 64.9 ± 0.6 | -21.5 ± 0.6
[BH3-]O/C(C)=[O+]\CSC -> [BH3-][OH+]C1(C)CSCO1 | 79.7 ± 0.6 | 5.2 ± 0.6
C=NC(F)([SiH2]N)/C(C)=N/O -> C#N.C/C(NO)=C(\F)[SiH2]N | 56.3 ± 0.7 | 19.2 ± 0.7
C=NC(F)([SiH2]N)/C(C)=N/O -> C/C(=N\O)C1(F)NCN[SiH2]1 | 56.6 ± 0.7 | -1.9 ± 0.7
C=NC(F)([SiH2]N)/C(C)=N/O -> C=NC(F)([SiH2]N)/C(C)=[NH+]/[O-] | 58.2 ± 0.7 | 9.8 ± 0.7
C=NC(F)([SiH2]N)/C(C)=N/O -> C=C1N(O)CNC1(F)[SiH2]N | 63.7 ± 0.7 | 4.6 ± 0.7